[R]C1=CCC1 with 1-methoxybutadiene ([4+2] cycloaddition): computed barriers against R (gas phase, electronic energies; relative to separate molecules; lowest routes found; machine-learned potential)

R = carboxy: C=C/C=C/OC.O=C(O)C1=CCC1 → CO[C@@H]1C=CC[C@@H]2CC[C@@]21C(=O)O

barrier, kJ/mol
C=C/C=C/OC.O=C(O)C1=CCC1 → CO[C@@H]1C=CC[C@@H]2CC[C@@]21C(=O)O: 65 ± 2
C=C/C=C/OC.FC(F)(F)C1=CCC1 → CO[C@@H]1C=CC[C@@H]2CC[C@@]21C(F)(F)F: 92 ± 4
C1=CCC1.C=C/C=C/OC → CO[C@@H]1C=CC[C@@H]2CC[C@@H]21: 96 ± 2
C=C/C=C/OC.FC1=CCC1 → CO[C@@H]1C=CC[C@@H]2CC[C@@]21F: 102 ± 3
C1=C(C2CC2)CC1.C=C/C=C/OC → CO[C@@H]1C=CC[C@@H]2CC[C@@]21C1CC1: 106 ± 2